Calculated relative energies of isomers, kcal/mol (gas phase, electronic energies; best shapes found; from a machine-learned potential, ±0.7 kcal/mol)

CO/C(=C/N)CC(F)OC  0.0
CO[C@H](C=N)C[C@H](F)OC  0.8
COCC(F)/C(=C\N)OC  11.8

---

N=C1C=CC[C@@H]1[C@@](O)(Br)CO  0.0
NC1(Br)C=CC/C1=C(/O)CO  8.8
N[C@@]1(Br)C=CC[C@H]1[C@]1(O)CO1  20.7

---

C=CSC(=S)C=C  0.0
S=C=CCCC=S  9.3
C=CSC1=CCS1  9.8
[S-]C1=CCCC=[S+]1  14.8
C=C=C(S)SC=C  23.9

---

CC(=O)[C@@]1(C)O[C@@]1(F)/C=N/O  0.0
CC(=O)C(C)(O)/C(F)=C/N=O  5.9
C=C1OC(NO)=C(F)C1(C)O  12.5
CC(=O)C(C)(O)C(F)=C=NO  12.7

---

CC1=NC(C)/C(=C/S)O1  0.0
CC1=N[C@@H](C)[C@H](C=S)O1  3.3
CC(=O)/N=C(C)\C=C/S  5.6
C=C/C(=C/S)OC(C)=N  17.4
CC(=O)N1/C(=C\S)C1C  28.1
C=C=NC(C)/C(O)=C/S  30.2

---

CC1=C(C)P(Cl)OC(C)(O)C1  0.0
CC(=O)OP(Cl)C(C)=C(C)C  1.9
CC(=O)C/C(C)=C(/C)P(O)Cl  8.2
C/C(O)=C/C(C)=C(/C)P(O)Cl  14.1
CC1=PO[C@@](C)(O)C[C@]1(C)Cl  20.3